Lowest calculated barriers found (gas phase, electronic energies; products apart; machine-learned potential, ±0.5 kcal/mol)

Start: CC#CC1(Cl)CN1
1. CC#CC1=NC1.Cl; energy change 19 kcal/mol, barrier 42 kcal/mol  (loss of hydrogen chloride)
2. CC#CC(=N)CCl; energy change -21 kcal/mol, barrier 56 kcal/mol
3. C=C=C=C(Cl)CN; energy change -4 kcal/mol, barrier 60 kcal/mol